Calculated reactions (gas phase, electronic energies; products apart)

NC(O)/C([SH:1])=[N:2]\S → NC(O)C(=[S:1])[NH:2]S ([1,3] hydrogen shift): broken S1-H3; formed N2-H3; barrier 114 ± 2 kJ/mol   ΔE = -55 ± 2 kJ/mol

N[CH:1](/C(S)=N\[SH:3])[OH:2] → N/[CH:1]=C(\S)N=[S:3].[OH2:2] (loss of water): broken C1-O2, S3-H4; formed O2-H4; barrier 140 ± 2 kJ/mol   ΔE = +50 ± 9 kJ/mol

S/N=C(/S)[CH:2]([NH2:1])[OH:3] → S/N=C(/S)[CH:2]=[O:3].[NH3:1] (loss of ammonia): broken N1-C2, O3-H4; formed N1-H4; barrier 161 ± 2 kJ/mol   ΔE = +46 ± 2 kJ/mol

O[CH:2](/C(S)=N\[SH:3])[NH2:1] → O/[CH:2]=C(/S)N=[S:3].[NH3:1] (loss of ammonia): broken N1-C2, S3-H4; formed N1-H4; barrier 196 ± 2 kJ/mol   ΔE = +88 ± 9 kJ/mol

S/N=C(/S)[CH:2]([NH2:1])[OH:3] → S/N=C(/S)[CH:2]=[NH:1].[OH2:3] (loss of water): broken N1-H4, C2-O3; formed O3-H4; barrier 233 ± 2 kJ/mol   ΔE = +45 ± 2 kJ/mol

NC(O)/[C:1](S)=N\[SH:2] → N[C@@H](O)[C@@H:1](S)N=[S:2] ([1,3] hydrogen shift): broken S2-H3; formed C1-H3; barrier 301 ± 9 kJ/mol   ΔE = +80 ± 9 kJ/mol

---

C[Si@@:1]1(N)OCOC(=[O:2])[C@@H:3]1N → C[Si:1]1(N)OCO/C(=[CH:3]/N)[O:2]1 ([1,3] shift of a group): broken Si1-C3; formed Si1-O2; barrier 161 ± 3 kJ/mol   ΔE = -27 ± 3 kJ/mol

C[Si@@]1(N)O[CH2:1][O:2][C:3](=O)[C@@H]1N → C[Si@@](N)(O[CH:1]=[O:2])[C@@H](N)[CH:3]=O (rearrangement): broken C1-H4, O2-C3; formed C3-H4; barrier 263 ± 3 kJ/mol   ΔE = +12 ± 3 kJ/mol

C[Si@@]1(N)OC[O:1][C:2](=O)[C@@H:3]1N → C[Si](N)(OC[OH:1])[C:3](N)=[C:2]=O (rearrangement): broken O1-C2, C3-H4; formed O1-H4; barrier 275 ± 3 kJ/mol   ΔE = +104 ± 3 kJ/mol

C[Si@@]1(N)OC[O:1][C:2](=O)[C@@H]1[NH2:3] → C[Si@@](N)(OC[OH:1])[C@@H]1[C:2](=O)[NH:3]1 (rearrangement): broken O1-C2, N3-H4; formed O1-H4, C2-N3; barrier 286 ± 3 kJ/mol   ΔE = +152 ± 3 kJ/mol

---

C[CH2:1][S:2][CH2:3]C(COC#N)=[O:4] → C[CH:1]=[S:2].N#COCC(=[CH2:3])[OH:4] (fragmentation): broken C1-H5, S2-C3; formed O4-H5; barrier 202 ± 3 kJ/mol   ΔE = +129 ± 3 kJ/mol

CCSCC(=[O:1])[CH2:2]OC#N → CCSC/C([OH:1])=[CH:2]\OC#N ([1,3] hydrogen shift): broken C2-H3; formed O1-H3; barrier 290 ± 3 kJ/mol   ΔE = +52 ± 3 kJ/mol

CCSCC(=O)[CH2:1][O:2]C#[N:3] → CCSCC(=O)[CH2:1][N:3]=C=[O:2] ([1,3] shift of a group): broken C1-O2; formed C1-N3; barrier 293 ± 3 kJ/mol   ΔE = -125 ± 3 kJ/mol

N#COCC(=O)C[S:3][CH2:2][CH3:1] → N#COCC(=O)C[SH:3].[CH2:1]=[CH2:2] (loss of ethylene): broken C1-H4, C2-S3; formed S3-H4; barrier 332 ± 3 kJ/mol   ΔE = +116 ± 3 kJ/mol

CCSCC(=[O:1])[CH2:2]O[C:3]#[N:4] → CCSCc1[o:1][c:3](=[NH:4])o[cH:2]1 (rearrangement): broken C2-H5; formed O1-C3, N4-H5; barrier 345 ± 3 kJ/mol   ΔE = -41 ± 3 kJ/mol

CC[S:1]CC(=O)[CH2:2][O:3]C#[N:4] → C(=[O:3])=[NH:4].CC[S+:1]1CC([O-])=[CH:2]1 (loss of isocyanic acid): broken C2-O3, C2-H5; formed S1-C2, N4-H5; barrier 358 ± 3 kJ/mol   ΔE = +81 ± 3 kJ/mol